Loss of hydrogen cyanide, calculated barrier and reaction energy (electronic energies, gas phase; products apart; closed-shell steps only; machine-learned potential, ±3 kJ/mol)

(barrier, reaction energy; kJ/mol)
- C=NN(CC)C(=O)CSCC → C#N.CC/N=C(\O)CSCC: 246, +5
- N=COC1=CCCC1 → C#N.O=C1CCCC1: 147, -15
- CC1=C(CC=N)C(C)CC1 → C#N.C=C1[C@H](C)CC[C@@H]1C: 186, +58
- C=NN(CC)C(=O)CSCC → C#N.CC/N=C(/O)CSCC: 372, -6
- N#CCC1=CCCC1CCl → C#N.C=C1C=CCC1CCl: 354, +106
- N#CC1C=CCC1 → C#N.C1=CCC=C1: 248, +105
- C/C(C=N)=C\F → C#N.C/C=C\F: 436, +58
- C=NN(CC)C(=O)CSCC → C#N.CCNC(=O)CSCC: 295, -72